Computed reactions, easiest found (gas phase, no zero-point energy; reactants and products apart; closed-shell steps only)

**C=C(C)C1(S)OC1=C=N**
* CC1=C(S)C(=O)C(=N)C1, Ea = 70 ± 9 kJ/mol   ΔE = -331 ± 3 kJ/mol
* C=C(C)C(=S)OC=C=N, Ea = 177 ± 3 kJ/mol   ΔE = -121 ± 3 kJ/mol


**CCSN(S)OC**
* CCSN=S.CO, Ea = 127 ± 2 kJ/mol   ΔE = -68 ± 9 kJ/mol
* CCS.CON=S, Ea = 177 ± 2 kJ/mol   ΔE = +29 ± 2 kJ/mol
* CCS/[SH]=N\OC, Ea = 194 ± 9 kJ/mol   ΔE = +68 ± 2 kJ/mol


**C[SiH](C)/N=C(/N)C=N**
* C[Si](C)=N/C(N)=C\N, Ea = 188 ± 2 kJ/mol   ΔE = +120 ± 2 kJ/mol
* C[SiH](C)NC(=N)C=N, Ea = 191 ± 2 kJ/mol   ΔE = -14 ± 2 kJ/mol
* C[Si]1(C)NC=C(N)N1, Ea = 197 ± 2 kJ/mol   ΔE = -90 ± 2 kJ/mol
* C[C@@H]1N[Si@H](C)N=C1N, Ea = 343 ± 3 kJ/mol   ΔE = -99 ± 2 kJ/mol


**COCOC1=NCSC1=O**
* COCOc1[nH+]csc1[O-], Ea = 280 ± 3 kJ/mol   ΔE = +93 ± 3 kJ/mol
* COCOC(=C=O)/N=C\S, Ea = 312 ± 3 kJ/mol   ΔE = +202 ± 3 kJ/mol
* C=O.CN1CSC(=O)C1=O, Ea = 322 ± 3 kJ/mol   ΔE = +9 ± 3 kJ/mol
* COCO/C(C=O)=N/C=S, Ea = 355 ± 3 kJ/mol   ΔE = +121 ± 3 kJ/mol
* C.O=COC1=NCSC1=O, Ea = 368 ± 9 kJ/mol   ΔE = -28 ± 3 kJ/mol
* COCOc1ncsc1O, Ea = 449 ± 9 kJ/mol   ΔE = +44 ± 3 kJ/mol


**O=CC1CCN(O)CS1**
* O.O=CC1CC=NCS1, Ea = 264 ± 3 kJ/mol   ΔE = -97 ± 3 kJ/mol
* O.O=CC1CCN=CS1, Ea = 274 ± 3 kJ/mol   ΔE = -107 ± 3 kJ/mol
* C=O.ON1CC=CSC1, Ea = 350 ± 3 kJ/mol   ΔE = +132 ± 3 kJ/mol
* CCC(C=O)SCN=O, Ea = 461 ± 3 kJ/mol   ΔE = +83 ± 3 kJ/mol


**C/N=N\C1=CC1.OC1=CN1**
* C/N=N\C1(C2N=C2O)CC1, Ea = 13 ± 3 kJ/mol   ΔE = -384 ± 3 kJ/mol
* C/N=N\C1(C2(O)C=N2)CC1, Ea = 19 ± 3 kJ/mol   ΔE = -367 ± 3 kJ/mol
* C=NN=C1CC1.OC1=NC1, Ea = 65 ± 4 kJ/mol   ΔE = -282 ± 3 kJ/mol


**CC(C)NOC#N**
* CC(C)=N.N=C=O, Ea = 85 ± 2 kJ/mol   ΔE = -212 ± 2 kJ/mol
* CNC(C)N=C=O, Ea = 169 ± 2 kJ/mol   ΔE = -230 ± 2 kJ/mol


**C[C@@]1(N)N[C@@](C)(C=N)O1**
* CC(=N)N.CC(=O)C=N, Ea = 110 ± 3 kJ/mol   ΔE = -7 ± 3 kJ/mol
* CC(=N)C=N.CC(N)=O, Ea = 150 ± 3 kJ/mol   ΔE = -44 ± 3 kJ/mol